Computed reactions, easiest found (gas phase, electronic energies; products apart)

C=C(C)C(S)CS

| product | barrier (kcal/mol) | reaction energy (kcal/mol) |
|---|---|---|
| CC1(C)SC1CS | 50.5 ± 0.5 | -6.4 ± 0.5 |
| CC1(C)SCC1S | 53.1 ± 2.1 | -6.2 ± 0.5 |
| C/C(=C/CS)CS | 62.1 ± 2.1 | -0.1 ± 0.5 |
| C=C(C)C(=C)S.S | 73.8 ± 0.5 | 17.4 ± 0.5 |